Isomers by computed energy, kcal/mol (gas phase, no zero-point energy; best shapes found; ±0.4 kcal/mol)

CC1(C)CCN=CCS1  0.0
CC1(C)CCNC=CS1  0.7
C=CC(C)(C)SCC=N  11.8
C=CC(C)(C)S/C=C/N  12.0

CCC(=O)CBr  0.0
CC(C)(Br)C=O  0.6
CC(Br)CC=O  2.2
CC(C=O)CBr  3.6
C/C(=C/O)CBr  9.6
C[C@@H]1CO[C@@H]1Br  21.5